Calculated barriers (gas phase, no zero-point energy; relative to separate molecules; closed-shell steps only)

From C=C1OC[C@@]2(O)C[C@@H]1O2

| product | barrier (kJ/mol) |
|---|---|
| C=CC(=C)OCC(=O)O | 186 ± 2 |
| C=C1OCC(=O)CC1O | 193 ± 2 |
| C=C(O)COC(=C)C=O | 207 ± 2 |
| C=C1OCC(=O)OC1C | 315 ± 2 |

From CN(C)CON.N=C=CCOS

| product | barrier (kJ/mol) |
|---|---|
| CN(CON)C/C(N)=C/COS | 379 ± 4 |

From CC(O)(S)CO.O[C]C1=NS1

| product | barrier (kJ/mol) |
|---|---|
| CC(O)(S)CO.O=C=C1NS1 | 73 ± 3 |

From CSCN1OC2=C[C@@H]1[C@@H]2F

| product | barrier (kJ/mol) |
|---|---|
| CSCN1C=C/C(=C\F)O1 | 39 ± 9 |

From CNC(S)(C#CF)OC

| product | barrier (kJ/mol) |
|---|---|
| C[NH2+]C([S-])(C#CF)OC | 114 ± 3 |
| C/N=C(\C#CF)OC.S | 128 ± 3 |
| CNC(=S)C#CF.CO | 135 ± 3 |
| C=O.CNC(S)=C=CF | 160 ± 3 |
| CNC(=C=C(F)S)OC | 161 ± 3 |
| CNC(S)=C=C(F)OC | 201 ± 3 |
| C/N=C(/S)C#CF.CO | 230 ± 3 |

From CC1=C(CO)B1.C[SiH](O)SN

| product | barrier (kJ/mol) |
|---|---|
| C/C(BO)=C(\CO)[SiH](C)SN | 74 ± 3 |
| C/C=C(/BO[SiH](C)SN)CO | 92 ± 3 |
| B=C(CO)[C@@H](C)C[Si@H](O)SN | 308 ± 3 |

From O=C=NC1=NNC1

| product | barrier (kJ/mol) |
|---|---|
| C=C(N=N)N=C=O | 139 ± 2 |
| O=C=NC1=[NH+][N-]C1 | 287 ± 2 |
| O=C1CNN=C=N1 | 311 ± 3 |
| O=C/N=C1\CN=N1 | 390 ± 2 |

From C=C(F)SC(C)[SiH2]C

| product | barrier (kJ/mol) |
|---|---|
| C=C[SiH2]C.CC(F)=S | 174 ± 3 |
| C/C=[SiH]/C.CC(F)=S | 212 ± 3 |
| C=CS[C@@H](C)[Si@H](C)F | 261 ± 2 |
| C#CSC(C)[SiH2]C.F | 293 ± 2 |
| C=C(F)S[SiH](C)CC | 293 ± 2 |
| C=C=S.C[SiH2]C(C)F | 304 ± 2 |